Easiest reactions found, calculated (electronic energies, gas phase; reactants and products apart; closed-shell steps only; machine-learned potential)

CC(F)=C=C=O.ON1C=CC1
1. C/C(F)=C\C(=O)ON1C=CC1; activation energy 30.5 ± 0.8 kcal/mol, ΔE = -48.0 ± 0.8 kcal/mol  (addition)
2. C=C(F)C(=C=O)C1CCN1O; activation energy 32.2 ± 0.8 kcal/mol, ΔE = -39.5 ± 0.8 kcal/mol  (addition)
3. C[C@](F)(C=C=O)[C@@H]1C=CN1O; activation energy 33.2 ± 0.8 kcal/mol, ΔE = -35.7 ± 0.8 kcal/mol  (addition)


CN(O)/C=C/CC=O
1. C=CCN(C)O.[C-]#[O+]; activation energy 49.6 ± 0.6 kcal/mol, ΔE = +3.2 ± 0.6 kcal/mol  (loss of carbon monoxide)
2. CN(O)[C]/C=C\CO; activation energy 50.5 ± 0.6 kcal/mol, ΔE = +31.9 ± 0.6 kcal/mol
3. C=N/C=C/CC=O.O; activation energy 58.7 ± 0.6 kcal/mol, ΔE = -22.4 ± 0.6 kcal/mol  (loss of water)
4. CN(O)/C=C/C=C/O; activation energy 66.8 ± 0.6 kcal/mol, ΔE = +3.9 ± 0.6 kcal/mol  ([1,3] hydrogen shift)
5. CN=C=CCC=O.O; activation energy 71.4 ± 0.6 kcal/mol, ΔE = -15.8 ± 0.6 kcal/mol  (loss of water)


CC(=O)C=[N+]([O-])[O-]
1. C=C([O-])/C=[N+](/[O-])O; activation energy 32.5 ± 0.5 kcal/mol, ΔE = +29.7 ± 0.5 kcal/mol  ([1,5] hydrogen shift)
2. C/C([O-])=C/ON=O; activation energy 82.9 ± 0.5 kcal/mol, ΔE = +25.9 ± 0.6 kcal/mol  ([1,2] shift of a group)
3. CC(O)=C=[N+]([O-])[O-]; activation energy 103.3 ± 0.7 kcal/mol, ΔE = +39.9 ± 0.5 kcal/mol


C/N=C1\CCC(Cl)=C1F
1. C=[NH+][C-]1CCC(Cl)=C1F; activation energy 70.0 ± 0.7 kcal/mol, ΔE = +28.9 ± 0.6 kcal/mol  ([1,2] hydrogen shift)
2. C/N=C1\C[C@H]2[C@@H](Cl)[C@@]12F; activation energy 82.9 ± 2.1 kcal/mol, ΔE = +34.3 ± 0.6 kcal/mol
3. C=NC1=C(F)C(Cl)CC1; activation energy 91.9 ± 0.6 kcal/mol, ΔE = +4.4 ± 0.6 kcal/mol  ([1,5] hydrogen shift)
4. CNC1=C(F)C(Cl)=CC1; activation energy 92.7 ± 0.6 kcal/mol, ΔE = +6.2 ± 0.6 kcal/mol  ([1,5] hydrogen shift)
5. C/C=C(/Cl)C(F)=C=NC; activation energy 104.0 ± 0.7 kcal/mol, ΔE = +34.4 ± 0.6 kcal/mol


CCN(C/C=C\F)OC
1. C/C=N/C/C=C\F.CO; activation energy 57.7 ± 0.6 kcal/mol, ΔE = -19.1 ± 0.6 kcal/mol  (loss of methanol)
2. CC/N=C/C=C\F.CO; activation energy 58.2 ± 0.6 kcal/mol, ΔE = -20.1 ± 0.6 kcal/mol  (loss of methanol)
3. CC[NH+](C/[C-]=C\F)OC; activation energy 69.0 ± 0.6 kcal/mol, ΔE = +64.0 ± 0.6 kcal/mol  ([1,3] hydrogen shift)
4. CCN(CO)C/C=C\F; activation energy 88.3 ± 2.1 kcal/mol, ΔE = -35.0 ± 0.6 kcal/mol
5. COCN(C)C/C=C\F; activation energy 89.3 ± 0.7 kcal/mol, ΔE = -22.1 ± 0.6 kcal/mol


C=C/C=C/C(F)F.[CH2-][S+](C)C
1. C[S+](C)CC/C=C\[CH-]C(F)F; activation energy 14.6 ± 0.8 kcal/mol, ΔE = -6.2 ± 0.8 kcal/mol  (addition)
2. [CH2-][S+](C)CCC/C=C/C(F)F; activation energy 84.0 ± 0.8 kcal/mol, ΔE = -21.1 ± 0.8 kcal/mol  (addition)


CC[C@H](C)O[C@H](C)F
1. C=COC(C)CC.F; activation energy 52.7 ± 0.6 kcal/mol, ΔE = +21.1 ± 0.6 kcal/mol  (loss of hydrogen fluoride)
2. C=CCC.CC(O)F; activation energy 68.5 ± 0.6 kcal/mol, ΔE = +19.1 ± 0.6 kcal/mol
3. CC=O.CCC(C)F; activation energy 75.3 ± 0.6 kcal/mol, ΔE = +13.3 ± 0.6 kcal/mol  (loss of acetaldehyde)


C1=CSNOC1.CP1C=NN1
1. CP1CN(C2C=CONS2)N1; activation energy 40.6 ± 0.8 kcal/mol, ΔE = -13.3 ± 0.8 kcal/mol  (addition)